Calculated barriers (gas phase, electronic energies; relative to separate molecules; closed-shell steps only)

{
  "reactant": "C=C1NPCC1C",
  "reactions_ev": [
    {
      "product": "CC1=[NH+][P-]CC1C",
      "barrier": 2.51,
      "error": 0.02,
      "type": "[1,4] hydrogen shift"
    },
    {
      "product": "CC1=NPCC1C",
      "barrier": 2.86,
      "error": 0.02,
      "type": "[1,3] hydrogen shift"
    },
    {
      "product": "C=PNC(=C)CC",
      "barrier": 3.35,
      "error": 0.09
    },
    {
      "product": "C=C1[NH2+]PC[C-]1C",
      "barrier": 3.68,
      "error": 0.02,
      "type": "hydrogen shift"
    },
    {
      "product": "CC(=N)C(C)C=P",
      "barrier": 3.7,
      "error": 0.02
    }
  ]
}

---

{
  "reactant": "C#C/C(Cl)=C\\C.CC(P)CCN",
  "reactions_ev": [
    {
      "product": "C[C@H]1C(Cl)=C1C[C@@H](N)C[C@@H](C)P",
      "barrier": 2.38,
      "error": 0.1
    }
  ]
}

---

{
  "reactant": "C=C1SCC(C)(S)N1C",
  "reactions_ev": [
    {
      "product": "CC1=[N+](C)C(C)([S-])CS1",
      "barrier": 1.44,
      "error": 0.03,
      "type": "[1,5] hydrogen shift"
    },
    {
      "product": "C=C1SCC(C)([S-])[NH+]1C",
      "barrier": 1.54,
      "error": 0.03,
      "type": "[1,3] hydrogen shift"
    },
    {
      "product": "C.C=C1SCC(=S)N1C",
      "barrier": 3.26,
      "error": 0.03,
      "type": "loss of methane"
    },
    {
      "product": "C=C(SC)N(C)C(C)=S",
      "barrier": 3.49,
      "error": 0.03
    }
  ]
}

---

{
  "reactant": "CC1=C(N=O)C(C)CC1",
  "reactions_ev": [
    {
      "product": "C=C1CCC(C)/C1=N/O",
      "barrier": 1.1,
      "error": 0.09,
      "type": "[1,5] hydrogen shift"
    },
    {
      "product": "C[C@H]1CC[C@@H]2CON=C21",
      "barrier": 3.27,
      "error": 0.09
    },
    {
      "product": "C.CC1=CCC=C1N=O",
      "barrier": 3.52,
      "error": 0.09,
      "type": "loss of methane"
    }
  ]
}

---

{
  "reactant": "ON1C=C2COCC21Cl",
  "reactions_ev": [
    {
      "product": "O/N=C/C1=C(Cl)COC1",
      "barrier": 0.63,
      "error": 0.03,
      "type": "ring opening"
    },
    {
      "product": "Cl[C@]12COC[C@H]1[C@@H]1ON12",
      "barrier": 2.74,
      "error": 0.03
    }
  ]
}

---

{
  "reactant": "C=C(C)OP(C)O",
  "reactions_ev": [
    {
      "product": "CC(C)=O.CP=O",
      "barrier": 1.18,
      "error": 0.02,
      "type": "loss of acetone"
    },
    {
      "product": "CC(=O)CP(C)O",
      "barrier": 1.88,
      "error": 0.02,
      "type": "[1,3] shift of a group"
    },
    {
      "product": "C=C(C)O.CP=O",
      "barrier": 1.9,
      "error": 0.02
    },
    {
      "product": "C=PO.CC(C)=O",
      "barrier": 2.17,
      "error": 0.02,
      "type": "loss of acetone"
    },
    {
      "product": "C.C=C(C)OP=O",
      "barrier": 2.83,
      "error": 0.02,
      "type": "loss of methane"
    }
  ]
}